Loss of acetylene, calculated (gas phase, electronic energies; products apart; closed-shell steps only; from a machine-learned potential, ±0.6 kcal/mol)

(reaction energy, barrier; kcal/mol)
- C=CC(=O)C#COC1(Cl)CC1 → C#C.O=C=C=COC1(Cl)CC1: 30.7, 61.1
- C=CC(C)C(=O)P(C)F → C#C.C/C=C(\O)P(C)F: 44.5, 70.8
- C=C[C@H]1N=CC[C@H]1C → C#C.CC1C=NCC1: 39.0, 74.8
- C#CC(=O)NCCSC → C#C.CSCCN=C=O: 18.4, 75.1
- C=CC=C=C(SC)C(C)C → C#C.C#CC(SC)C(C)C: 47.9, 78.6
- C#CC(F)(C#C)C=C(C)C → C#C.C#C/C(F)=C/C(=C)C: 15.4, 85.0
- C=COC(C)C(C)(C)Cl → C#C.CC(O)C(C)(C)Cl: 31.5, 109.1